Loss of hydrogen, calculated (gas phase, no zero-point energy; products apart, ions in contact; closed-shell steps only)

barrier, reaction energy in kcal/mol
COC/C(N)=C/S>>COCC(=N)C=S.[H][H]  66.2 ± 0.5  34.9 ± 0.5
CC(C)CC(S)=C=N>>CC(C)CC(=S)C#N.[H][H]  58.0 ± 0.6  10.4 ± 0.6
C=C/C(S)=C(/N)F>>C=CC(=S)C(=N)F.[H][H]  62.4 ± 0.5  32.1 ± 0.5
CNC1=NC1>>C/N=C1C=N/1.[H][H]  95.1 ± 0.3  46.5 ± 0.3
CC[SiH](F)CC>>CC[Si]1(F)CC1.[H][H]  95.0 ± 0.4  48.0 ± 0.4
CC(C)(C)C[O-]>>[CH2-]C(C)(C)C=O.[H][H]  56.1 ± 0.3  39.9 ± 0.3
[SiH-]=[N+]1[C@@H](Cl)[Si@H]1S>>[H][H].[Si-]#[N+]C(Cl)[SiH]=S  24.5 ± 0.4  11.8 ± 0.4
C[BH-](C)[SH+]CS>>C=[B-](C)[SH+]CS.[H][H]  86.9 ± 0.4  42.5 ± 0.4
CC(=O)NC[O-]>>C/C([O-])=N/C=O.[H][H]  43.1 ± 0.5  -3.8 ± 0.4
NC1=C(S)OCC=C1>>N=C1C=CCOC1=S.[H][H]  59.4 ± 0.6  22.5 ± 0.6